Isomers by computed energy, eV (gas phase, no zero-point energy; best shapes found; ±0.02 eV)

F/C=C/C(F)=C1CC1 < C=C/C(F)=C1/CC1F < FC/C=C(/F)C1=CC1 < FCCC(F)=C1C=C1 < FC[C@@H]1C(F)=C2C[C@H]21
0.00, 0.10, 0.68, 1.04, 1.83